Calculated reactions, lowest barriers found (gas phase, no zero-point energy; reactants and products apart; closed-shell steps only)

Reactions of COC(=O)/C=C/C(O)CCl
- CO/C(O)=C/[C@@H]1O[C@H]1CCl: activation energy 58.5 ± 0.7 kcal/mol, ΔE = 33.9 ± 0.7 kcal/mol
- COC(=O)[C@@H]1C[C@]1(O)CCl: activation energy 66.2 ± 0.7 kcal/mol, ΔE = 3.7 ± 0.7 kcal/mol
- C=C(O)/C=C/C(=O)OC.Cl: activation energy 67.2 ± 0.7 kcal/mol, ΔE = 9.6 ± 0.7 kcal/mol
- CO/C(O)=C/[C@@H]1[C@@H](O)[C@@H]1Cl: activation energy 71.1 ± 0.7 kcal/mol, ΔE = 35.6 ± 0.7 kcal/mol
- COC(=O)/C=C/C=C/Cl.O: activation energy 73.8 ± 0.7 kcal/mol, ΔE = 9.4 ± 0.7 kcal/mol
- COC(=O)C=C=CCCl.O: activation energy 79.8 ± 0.7 kcal/mol, ΔE = 26.2 ± 0.7 kcal/mol
- C=CC(=O)OC.O=CCCl: activation energy 92.3 ± 0.7 kcal/mol, ΔE = 18.8 ± 0.7 kcal/mol
- CCl.COC(=O)/C=C/C=O: activation energy 93.2 ± 0.7 kcal/mol, ΔE = 14.5 ± 0.7 kcal/mol

---

Reactions of CC1CP1NN.O=C1C=CSC1
- C[C@@H]1CP1NN[C@H]1CC(=O)CS1: activation energy 41.2 ± 0.8 kcal/mol, ΔE = -17.7 ± 0.8 kcal/mol
- C[C@@H]1CP1NN[C@H]1C=C(O)CS1: activation energy 59.0 ± 0.8 kcal/mol, ΔE = -5.8 ± 0.8 kcal/mol
- C=CSCC(=O)NNP1CC1C: activation energy 69.3 ± 0.8 kcal/mol, ΔE = -10.5 ± 0.8 kcal/mol
- C[C@@H]1CP1NN[C@@H]1CSCC1=O: activation energy 77.4 ± 0.8 kcal/mol, ΔE = -13.7 ± 0.8 kcal/mol

---

Reactions of CC(C)=C(S)CC1(C)CO1
- CC(C)C(=S)CC1(C)CO1: activation energy 52.1 ± 0.7 kcal/mol, ΔE = -1.0 ± 0.7 kcal/mol
- C=C(S)C(C)(C)CC(C)=O: activation energy 55.6 ± 0.7 kcal/mol, ΔE = -20.4 ± 0.7 kcal/mol
- CC(C)=C(S)CC(C)C=O: activation energy 61.2 ± 2.1 kcal/mol, ΔE = -16.5 ± 0.7 kcal/mol
- CC(C)=C=S.CC1(C)CO1: activation energy 76.4 ± 0.7 kcal/mol, ΔE = 24.8 ± 0.7 kcal/mol